Lowest calculated barriers found (gas phase, electronic energies; relative to separate molecules)

Start: C=P.COC/C=C\CCl

| product | barrier (kcal/mol) | reaction energy (kcal/mol) |
|---|---|---|
| COCC(/C=C/Cl)CP | 23 ± 1 | -25 ± 1 |
| C=PC(CCl)CCOC | 27 ± 1 | -29 ± 1 |
| COC[C@H]1PCC[C@H]1Cl | 48 ± 1 | -51 ± 1 |
| COC[C@H]1CPC[C@H]1Cl | 51 ± 2 | -52 ± 1 |

Start: C=P.FC(F)(F)O/C=C/CCl

| product | barrier (kcal/mol) | reaction energy (kcal/mol) |
|---|---|---|
| CPC(/C=C\Cl)OC(F)(F)F | 19 ± 1 | -28 ± 1 |
| CPC(/C=C/Cl)OC(F)(F)F | 24 ± 1 | -27 ± 1 |
| FC(F)(F)OC(/C=C/Cl)CP | 26 ± 1 | -26 ± 1 |
| C=PC(CCCl)OC(F)(F)F | 29 ± 1 | -27 ± 1 |
| C=CC(CPCl)OC(F)(F)F | 37 ± 1 | -44 ± 1 |
| C=CC(OC(F)(F)F)PCCl | 46 ± 2 | -25 ± 1 |